Calculated reaction energies (electronic energies, gas phase; products apart, ions in contact; closed-shell steps only; machine-learned potential)

Start: CCCC[C@@H]1OC=NO[C@H]1C
  C/C=C/CCCC.O=CN=O   energy change 187 ± 9 kJ/mol  (retro-[4+2] cycloaddition)
  CCCC[C@@H]1O[C]NO[C@H]1C   energy change 134 ± 3 kJ/mol  ([1,2] hydrogen shift)
  CCCC/C=C(\C)O/N=C\O   energy change 30 ± 3 kJ/mol
  C=CC(CCCC)OCN=O   energy change 157 ± 3 kJ/mol
  C/C=C(\CCCC)OCN=O   energy change 137 ± 3 kJ/mol


Start: C=C=C(/N=C(/C)O)C(C)=O
  C=C/C(=N\C(C)=O)C(C)=O   energy change -68 ± 3 kJ/mol  ([1,5] hydrogen shift)
  C=C=C(NC(C)=O)C(C)=O   energy change -58 ± 3 kJ/mol
  C#CC(/N=C(/C)O)=C(/C)O   energy change 30 ± 3 kJ/mol  ([1,5] hydrogen shift)
  C#C/C(=N\C(C)O)C(C)=O   energy change 65 ± 3 kJ/mol  ([1,5] hydrogen shift)


Start: C#CC(=C)OO/N=C(\C)C=C
  C#CC(=C)[O-].C=CC(C)=[N+]=O   energy change -20 ± 9 kJ/mol  (dissociation)


Start: C[C@@H](SC#N)[C@H]1S[C@@H]1C
  C=C[C@H]1S[C@@H]1C.N=C=S   energy change 81 ± 3 kJ/mol
  C/C=C1\SC1C.N=C=S   energy change 104 ± 3 kJ/mol
  C/C=C\C(C)SN=C=S   energy change 45 ± 3 kJ/mol
  C/C=C(\S)C(C)SC#N   energy change 15 ± 3 kJ/mol
  C=C[C@H](S)[C@@H](C)SC#N   energy change 38 ± 3 kJ/mol